Calculated reaction energies (gas phase, electronic energies; products apart; machine-learned potential, ±3 kJ/mol)

CC[C@H]1C(=O)CO[C@H](N)[C@H]1C
* CC[C@@H](C(=O)CO)[C@H](C)C=N, reaction energy 46 kJ/mol
* C=C.C[C@H]1C=C(O)CO[C@@H]1N, reaction energy 141 kJ/mol  (loss of ethylene)
* CCC(C(=O)CO)/C(C)=C/N, reaction energy 35 kJ/mol
* CCC(CC)C(=O)COC=N, reaction energy 39 kJ/mol